Computed reactions, easiest found (gas phase, electronic energies; products apart)

**COC1(C)C=CCN1C**
  C=O.CC1=CCCN1C   ΔE +10.9 ± 0.6 kcal/mol; barrier 42.9 ± 0.6 kcal/mol  (loss of formaldehyde)
  C/N=C/C/C=C(/C)OC   ΔE +9.1 ± 0.6 kcal/mol; barrier 65.1 ± 0.7 kcal/mol
  C=C[C@H]1N(C)[C@]1(C)OC   ΔE +24.6 ± 0.6 kcal/mol; barrier 71.0 ± 2.1 kcal/mol  ([1,3] shift of a group)
  COC1(C)C=C[CH-][NH+]1C   ΔE +44.4 ± 0.6 kcal/mol; barrier 71.2 ± 0.6 kcal/mol  ([1,2] hydrogen shift)
  C=NCC/C=C(\C)OC   ΔE +10.5 ± 0.6 kcal/mol; barrier 73.6 ± 2.1 kcal/mol
  C.COc1cccn1C   ΔE -2.6 ± 0.6 kcal/mol; barrier 77.4 ± 0.7 kcal/mol  (loss of methane)